Calculated relative energies of isomers, kcal/mol (gas phase, no zero-point energy; best shapes found; ±0.6 kcal/mol)

CC[C@H](C)[C@H](CO)OC=O ≈ CC[C@H](C)[C@@H](O)COC=O < CC[C@H](C)[C@@H]1CO[C@@H](O)O1
0.0, 0.0, 5.1

---

CCC1=C(C)CCC1(C)C < CCC1=CCCCC1(C)C < CCC1(C)C=CCC1(C)C < CC[C@]12C[C@H]1CCC2(C)C
0.0, 0.8, 6.3, 9.5

---

CNC(=O)OC(C)SC < C=N[C@H](O)O[C@@H](C)SC < CS[C@H](C)O[C@H]1ON1C
0.0, 34.7, 76.3

---

CCC(C)/C=P\C(=O)SC < CC[C@H]1C[C@@H]1PC(=O)SC < CC[C@H]1C[C@@H]1P1O[C@H]1SC
0.0, 5.2, 17.5

---

O=C1CCOP1 < OC1=CCOP1 < O=CCC(O)=P < O=C=CCOP < C=C/C(O)=[PH+]\[O-] < [OH2+]C1=CCO[P-]1
0.0, 11.1, 22.0, 23.2, 26.7, 93.5

---

C/C=N/C(C)(O)C#N < CCNCC(=O)C#N < N=C1CCN2CC12O < CCN1CC1(O)C#N < [CH2-]/[N+](CC)=C(\O)C#N
0.0, 5.7, 15.9, 20.6, 35.0

---

C/C=C1/C=COPN1 < CC1PN/C1=C/C=O < CC1[PH]2=NC12/C=C/O < CC1=[PH]2NC12/C=C\O < CC1P=[NH+][C-]1CC=O < O/C=C\[C@]12C[C@H]1PN2
0.0, 11.9, 20.5, 24.7, 34.7, 39.7

---

C[C@H]1C=CC(=N)[C@@H]1N < C[C@H]1C=CC(=N)[C@H]1N < CC1=CC=C(N)C1N < CC1=C(N)C(N)C=C1 < CC1=CC(N)(N)C=C1 < C/C(C=N)=C/C=[C-]/[NH3+]
0.0, 0.8, 2.4, 2.8, 6.4, 73.2

---

CN(C)C(O)CCl < CN(C)OCCCl < CON(C)CCCl < C[N+](C)([O-])CCCl < C[N+](C)(O)[CH-]CCl
0.0, 37.2, 37.3, 47.1, 87.1

---

C=C(C1=CCOB1)C(N)O < C[C@]1(C2=CCOB2)O[C@@H]1N < C=C1[C@H](N)O[C@@]12BOCC2
0.0, 9.4, 17.6